Computed reactions, easiest found (electronic energies, gas phase; reactants and products apart; closed-shell steps only; from a machine-learned potential)

Reactions of NNC/C=C\F.P[C@@H]1C[C@H]2O[C@@H]12

| product | barrier (kcal/mol) | reaction energy (kcal/mol) |
|---|---|---|
| NNC[C@@H](CF)P[C@@H]1C[C@H]2O[C@H]21 | 76.2 ± 0.8 | -25.6 ± 0.8 |

Reactions of CCC(CC)C(=S)CN

| product | barrier (kcal/mol) | reaction energy (kcal/mol) |
|---|---|---|
| CCC(CC)/C(S)=C\N | 54.6 ± 0.6 | -1.6 ± 0.6 |
| CCCCC.S=C1CN1 | 95.1 ± 0.6 | 38.8 ± 0.6 |

Reactions of CCC(C)(C#CBr)C(C)C

| product | barrier (kcal/mol) | reaction energy (kcal/mol) |
|---|---|---|
| C=C.CC(=C=CBr)C(C)C | 56.7 ± 0.7 | 17.7 ± 0.7 |
| CCC(Br)=C=C(C)C(C)C | 76.6 ± 2.1 | -12.1 ± 0.7 |
| CCC1(C)/C(=C\Br)C1(C)C | 85.8 ± 0.8 | -5.0 ± 0.7 |

Reactions of CN1NC(=O)C(C#N)=CS1

| product | barrier (kcal/mol) | reaction energy (kcal/mol) |
|---|---|---|
| C/N=[NH+]/C(=O)/C(C#N)=C\[S-] | 37.8 ± 0.7 | 25.5 ± 0.7 |
| C=NNC(=O)C(C#N)C=S | 55.4 ± 0.7 | 6.9 ± 0.7 |
| C=NS/C=C(/C#N)C(=N)O | 61.6 ± 0.7 | -5.1 ± 0.7 |

Reactions of C#CC(O)CS.CC1CPC1

| product | barrier (kcal/mol) | reaction energy (kcal/mol) |
|---|---|---|
| CC1CP(/C=C\C(O)CS)C1 | 51.9 ± 0.8 | -41.7 ± 0.8 |
| C=C(C(O)CS)C1(C)CPC1 | 72.3 ± 2.1 | -36.7 ± 0.8 |

Reactions of C=C=C(S)C=C.CC(F)(Cl)CS

| product | barrier (kcal/mol) | reaction energy (kcal/mol) |
|---|---|---|
| C=C=C(S)CCSCC(C)(F)Cl | 53.1 ± 0.8 | -19.2 ± 0.8 |
| C=C(/C(S)=C\C)[C@@H](S)[C@](C)(F)Cl | 53.9 ± 2.2 | -35.4 ± 0.8 |
| C=C(CC(F)(Cl)CS)/C(S)=C\C | 55.9 ± 0.8 | -35.4 ± 0.8 |